Calculated reactions, lowest barriers found (electronic energies, gas phase; relative to separate molecules; products apart, ions in contact; closed-shell steps only)

reaction, reaction energy, barrier (kcal/mol)
C1=CC2=NC(CS1)ON2 >> [O-]/[NH+]=C1/C=CSCC=N1  -13.1 ± 0.6  19.5 ± 0.6
C1=CC2=NC(CS1)ON2 >> N=C1C=CSCN1C=O  -74.5 ± 0.6  34.9 ± 2.1
C1=CC2=NC(CS1)ON2 >> CS/C=C\c1ncon1  -44.1 ± 0.6  44.3 ± 0.7
CC(Br)=C=O.O=c1[nH]occ1O >> C[C@@H](Br)C(=O)[C@@H]1ONC(=O)C1=O  -24.5 ± 0.8  27.2 ± 0.8
CC(Br)=C=O.O=c1[nH]occ1O >> C/C(Br)=C(\O)n1occ(O)c1=O  -20.1 ± 0.8  29.5 ± 0.8
CC(Br)=C=O.O=c1[nH]occ1O >> C/C(Br)=C/OC1ONC(=O)C1=O  -6.2 ± 0.8  48.2 ± 0.9
CC(Br)=C=O.O=c1[nH]occ1O >> C=C(Br)C(=O)C1(O)CONC1=O  -15.4 ± 0.8  48.4 ± 0.9
CC(Br)=C=O.O=c1[nH]occ1O >> C[C@@](Br)(C=O)[C@@H]1ONC(=O)C1=O  -23.7 ± 0.9  48.6 ± 1.0
CC(=O)CCOC(=O)/C=C/F >> C=CC(C)=O.O=C(O)/C=C/F  15.0 ± 0.8  45.6 ± 0.8
CC(=O)CCOC(=O)/C=C/F >> C/C(O)=C/COC(=O)/C=C/F  5.6 ± 0.8  73.8 ± 0.8
CC(=O)CCOC(=O)/C=C/F >> C#CC(=O)OCCC(C)=O.F  31.6 ± 0.8  83.9 ± 0.8
CC(=O)CCOC(=O)/C=C/F >> C=COC(=O)/C=C/F.CC=O  30.6 ± 0.8  85.9 ± 0.8
CC(=O)CCOC(=O)/C=C/F >> C.O=C=CCOC(=O)/C=C/F  25.8 ± 0.8  93.8 ± 0.8
CCO[C@@](Cl)(Br)[C@H]1S[C@@H]1Br >> Br.CCO/C(Cl)=C1\SC1Br  28.6 ± 0.7  43.7 ± 0.7
CCO[C@@](Cl)(Br)[C@H]1S[C@@H]1Br >> CCO/C(Br)=C1/SC1Br.Cl  27.2 ± 0.7  46.9 ± 0.7
CCO[C@@](Cl)(Br)[C@H]1S[C@@H]1Br >> CCBr.O=C(Cl)[C@H]1S[C@@H]1Br  -1.9 ± 0.7  62.7 ± 0.7
CCO[C@@](Cl)(Br)[C@H]1S[C@@H]1Br >> C=C.O[C@@](Cl)(Br)[C@H]1S[C@@H]1Br  20.1 ± 0.7  63.4 ± 0.7
CCO[C@@](Cl)(Br)[C@H]1S[C@@H]1Br >> CCO[C@@](Cl)(Br)[C@@H](Br)C=S  2.0 ± 0.7  70.7 ± 2.1
CCO[C@@](Cl)(Br)[C@H]1S[C@@H]1Br >> CCOC(Cl)(Br)[C-]1[SH+]C1Br  59.2 ± 0.7  73.1 ± 0.7
NC1(F)OCOC=C1O >> F.N=C1OCOC=C1O  7.1 ± 0.6  20.8 ± 0.6
NC1(F)OCOC=C1O >> C=O.N/C(F)=C(\O)C=O  20.9 ± 0.7  40.9 ± 0.7
NC1(F)OCOC=C1O >> C=O.N/C(F)=C(/O)C=O  23.9 ± 0.6  41.8 ± 0.6
NC1(F)OCOC=C1O >> O[C@@]12COCO[C@]1(F)N2  20.0 ± 0.6  83.7 ± 0.6
O=CC[C@@]1(C=O)S[C@H]1SC=O >> O=C[C@@]12C[C@@H](O)S[C@@H]1S2.[C-]#[O+]  -4.0 ± 0.8  37.1 ± 0.8
O=CC[C@@]1(C=O)S[C@H]1SC=O >> O=C=C[C@@H](C=O)[C@@H](S)SC=O  5.3 ± 0.8  65.8 ± 0.8
CC1(O)COCB1O >> COCC1(C)OB1O  -0.1 ± 0.6  56.2 ± 0.6
CC1(O)COCB1O >> C=C(C)O.O=CBO  24.5 ± 0.6  56.2 ± 0.6
CC1(O)COCB1O >> C=C1COCB1O.O  12.7 ± 0.6  68.2 ± 0.6
CC1(O)COCB1O >> COCB(O)C(C)=O  2.7 ± 0.6  87.0 ± 0.6
[Cl][Al-]([Cl])([Cl])[Cl+]CBr >> Cl[CH](Br)[Al-]([Cl])([Cl])[ClH+]  37.0 ± 0.5  57.4 ± 0.5
CN[C@@H](C)[C@H](P)Cl >> CNC(C)C=[PH2]Cl  14.8 ± 0.5  48.5 ± 0.5
CN[C@@H](C)[C@H](P)Cl >> CNC(C)C=P.Cl  17.6 ± 0.5  50.8 ± 0.5
CN[C@@H](C)[C@H](P)Cl >> CN/C(C)=C/P.Cl  8.3 ± 0.5  54.8 ± 0.5
CN[C@@H](C)[C@H](P)Cl >> C=CC(P)Cl.CN  22.2 ± 0.5  75.8 ± 0.5
CN[C@@H](C)[C@H](P)Cl >> C.CN/C=C(/P)Cl  11.7 ± 0.5  99.6 ± 0.5
CN[C@@H](C)[C@H](P)Cl >> C/C=N/C.PCCl  17.4 ± 0.5  100.0 ± 0.5
CC/C(P)=N/P.CSNC=O >> CC/C(=N/P)PC(O)NSC  0.1 ± 0.8  47.6 ± 0.8
CC/C(P)=N/P.CSNC=O >> CC/C(P)=N/POCNSC  -15.2 ± 0.8  48.8 ± 0.8
CC/C(P)=N/P.CSNC=O >> CC/C(=N/P)PC=O.CSN  13.8 ± 0.8  53.7 ± 0.8
CC/C(P)=N/P.CSNC=O >> CC/C(P)=N\POCNSC  -11.9 ± 0.8  54.1 ± 0.8
CC/C(P)=N/P.CSNC=O >> CC/C(=N/P)POCNSC  -7.4 ± 0.8  60.7 ± 0.8
CC/C(P)=N/P.CSNC=O >> CC/C(=N/P)N(C=O)SC.P  2.8 ± 0.8  67.1 ± 0.8
CC/C(P)=N/P.CSNC=O >> CC.CSN(C=O)/C(P)=N\P  3.0 ± 0.8  88.7 ± 0.8
C=C(Cl)C(=O)F.N#CC12[CH-][S+]1N2 >> N#C[C@@]12NS[C@@H]1CC(Cl)=C(F)O2  -8.2 ± 0.8  23.3 ± 0.9
C=C(Cl)C(=O)F.N#CC12[CH-][S+]1N2 >> FC1=C(Cl)CN=C(C23[CH-][S+]2N3)O1  -2.7 ± 0.8  27.1 ± 0.8
C=C(Cl)C(=O)F.N#CC12[CH-][S+]1N2 >> O=C(F)[C@@]1(Cl)CN=C=C2NS[C@H]21  27.7 ± 0.8  41.6 ± 0.8
C=C(Cl)C(=O)F.N#CC12[CH-][S+]1N2 >> O=C(F)[C@@]1(Cl)CN=C=C2NS[C@@H]21  28.8 ± 0.8  41.7 ± 0.8
CCCC(C)OCCNCBr >> C=[NH+]CCOC(C)CCC.[Br-]  12.1 ± 0.8  25.8 ± 0.8
CCCC(C)OCCNCBr >> CCC[C@@H](C)OC[C@@H](Br)NC  1.3 ± 0.8  52.9 ± 0.8
CCCC(C)OCCNCBr >> C/C=C/CC.OCCNCBr  20.1 ± 0.8  73.0 ± 0.8